Computed barriers for different R in [R]CC(=O)Cl with methylborane (addition) (gas phase, no zero-point energy; relative to separate molecules; lowest routes found; ±0.6 kcal/mol)

R = 2-oxopropyl: BC.CC(=O)CCC(=O)Cl → CBOC(Cl)CCC(C)=O

| R | barrier (kcal/mol) | reaction energy (kcal/mol) |
|---|---|---|
| amino | 4.2 | -48.3 |
| silyl | 7.8 | -47.0 |
| ethyl | 5.1 | -48.3 |
| formyl | 5.9 | -50.3 |
| methoxy | 7.4 | -49.7 |
| trimethylsilyl | 4.5 | -45.3 |
| 2-oxopropyl | 5.5 | -47.3 |